Calculated barriers (electronic energies, gas phase; relative to separate molecules; closed-shell steps only)

Start: O=C1C=CC=CC1CO
1. C=O.Oc1ccccc1; Ea = 95 ± 2 kJ/mol
2. OCc1ccccc1O; Ea = 175 ± 2 kJ/mol
3. O=C1C=CC[C@H]2OC[C@@H]12; Ea = 298 ± 2 kJ/mol

Start: C=C1OC1(C)N.SN1C=NCO1
1. C[C@]1(N)O[C@H]1C[C@H]1N=CON1S; Ea = 152 ± 4 kJ/mol
2. C[C@]1([C@H]2N=CON2S)O[C@]1(C)N; Ea = 181 ± 4 kJ/mol

Start: ClC1CCON1
1. C1=NOCC1.Cl; Ea = 108 ± 2 kJ/mol
2. C1=CNOC1.Cl; Ea = 140 ± 2 kJ/mol
3. ClNC1CCO1; Ea = 262 ± 2 kJ/mol
4. ClC1CNOC1; Ea = 296 ± 2 kJ/mol
5. C=CC(Cl)NO; Ea = 360 ± 2 kJ/mol

Start: CCC/N=N/C.CP(S)OC=S
1. C=NN(CCC)SCOP(C)S; Ea = 174 ± 4 kJ/mol

Start: CC1(O)OC2=C1C2
1. C/C(O)=C1/CC1=O; Ea = 12 ± 1 kJ/mol
2. C=C=C1OC1(C)O; Ea = 70 ± 1 kJ/mol

Start: C/C=C(\CCCl)C(C)N[SiH3]
1. CC[C@]1(CCCl)[SiH2]N[C@H]1C; Ea = 238 ± 3 kJ/mol
2. C=C/C(=C\C)C(C)N[SiH3].Cl; Ea = 247 ± 3 kJ/mol
3. C/C=C(/CC)CCCl.N=[SiH2]; Ea = 248 ± 3 kJ/mol
4. C/C=C1\CC[SiH2]NC1C.Cl; Ea = 288 ± 3 kJ/mol
5. CC[C@]1(CCCl)[C@H](C)N1[SiH3]; Ea = 304 ± 3 kJ/mol
6. C=C/C(=C\C)CCCl.N[SiH3]; Ea = 354 ± 3 kJ/mol